Computed reactions, easiest found (gas phase, electronic energies; reactants and products apart; ±0.6 kcal/mol)

# C=C(C)CCF.OCC1=NCC1

| product | reaction energy (kcal/mol) | barrier (kcal/mol) |
|---|---|---|
| C/C(=C\CF)CN1CCC1CO | -12 | 38 |
| CC(C)(CCF)OCC1=NCC1 | -15 | 49 |
| C=C(C)CC(F)/C(CO)=N\CC | -30 | 103 |

---

# C/C=N/C#CNCC

| product | reaction energy (kcal/mol) | barrier (kcal/mol) |
|---|---|---|
| C/C=N/C=C=N.C=C | 8 | 48 |
| CCNC1=C=NC1C | 31 | 56 |
| C=CNC#CNCC | 5 | 69 |
| C/C=N\[C]/C=N\CC | 6 | 71 |
| C/C=N\[C]/C=N/CC | 6 | 71 |